Computed reactions, easiest found (electronic energies, gas phase; products apart)

# CC1(C(=O)Cl)OCCC1=N

| product | barrier (kcal/mol) | reaction energy (kcal/mol) | kind |
|---|---|---|---|
| CC1(Cl)OCCC1=N.[C-]#[O+] | 43.6 ± 0.7 | 4.9 ± 0.7 | loss of carbon monoxide |
| C[C@@]12OCC=C1N[C@@]2(O)Cl | 71.1 ± 0.7 | 39.1 ± 0.7 |  |
| C=C(C(=N)CCO)C(=O)Cl | 73.7 ± 0.7 | 8.6 ± 0.7 |  |
| C/C(OCC=C=N)=C(/O)Cl | 75.1 ± 0.8 | 43.7 ± 0.7 |  |
| C/C(C(=O)Cl)=C(/N)CC=O | 88.6 ± 2.1 | -7.1 ± 0.7 |  |
| CCOC(C)(C#N)C(=O)Cl | 97.7 ± 0.7 | 6.0 ± 0.7 |  |


# C/C(F)=N/CC#CP

| product | barrier (kcal/mol) | reaction energy (kcal/mol) | kind |
|---|---|---|---|
| C/C(F)=[NH+]/CC#C[PH-] | 49.7 ± 0.6 | 45.4 ± 0.6 | [1,5] hydrogen shift |
| CC(F)N1CC1=C=P | 53.9 ± 0.6 | 24.9 ± 0.6 |  |
| C=C(F)N1C/C1=C\P | 59.0 ± 0.6 | 22.0 ± 0.6 |  |
| C=C(F)NCC#CP | 71.5 ± 0.6 | 10.6 ± 0.6 | [1,3] hydrogen shift |